Addition, calculated barrier and reaction energy (gas phase, no zero-point energy; relative to separate molecules; closed-shell steps only)

barrier, reaction energy in kcal/mol
- C=CC(=C)C.N#CN → C=C(C)CCN=C=N: 37.6 ± 0.6, -11.4 ± 0.6
- C=C(C)C#N.[SiH4] → C=C(C)/C=N/[SiH3]: 49.6 ± 0.4, -23.4 ± 0.4
- COC#N.P → COC(=N)P: 45.8 ± 0.4, -25.6 ± 0.3
- Br.N#Cc1ccc(N)cc1 → N#C[C@H]1C=CC(N)=C[C@@H]1Br: 36.0 ± 0.8, 16.6 ± 0.7
- N#CCC#N.O=CO → N#CC=C=NC(O)O: 40.4 ± 0.6, 20.4 ± 0.6
- N#CCN.Nc1ccccc1 → N=C1C=CC=CC1C(=N)CN: 39.0 ± 0.8, 18.7 ± 0.8
- CBC.Cc1ccc(C#N)cc1 → CB(C)C1C=C(C)C=CC1=C=N: 59.8 ± 0.9, 23.0 ± 0.9
- C#N.O=CO → N=COC=O: 24.1 ± 0.3, -3.2 ± 0.3
- C#CCC#N.C=P → CPC=C=CC#N: 13.6 ± 0.5, -35.8 ± 0.5
- C=CO.N#CC(=O)O → O=CC/N=C/C(=O)O: 38.5 ± 0.6, -14.2 ± 0.6
- C=CC#N.C=P → C=C=C=NCP: 41.8 ± 0.4, 19.9 ± 0.4
- C#CC1=[S+][BH2-]1.N#CC1CN1 → N#CC1(C=C=C2[BH2-][SH+]2)CN1: 59.7 ± 0.7, -23.8 ± 0.7
- C=CCC#N.CCO → CCOCCCC#N: 54.5 ± 0.6, -19.0 ± 0.6
- BO.N#CCN → NC/C=N/BO: 19.6 ± 0.4, -30.4 ± 0.4
- C#CC#N.c1cc[nH]c1 → C#CC(=N)n1cccc1: 67.2 ± 0.7, -10.5 ± 0.6